Reactions found by calculation (gas phase, no zero-point energy; reactants and products apart; closed-shell steps only)

C1=[CH:1]N=NC1=[O:2].N1C([S:5][CH2:4][NH2:3])=[CH:6]1>>C1=C([OH:2])N=N[C@@H:1]1[C@@H:6]1NC1=[S:5].[NH:3]=[CH2:4]
broken N3-H7, C4-S5; formed C1-C6, O2-H7
barrier -1 ± 1 kcal/mol; energy change -39 ± 1 kcal/mol

NCSC1=[CH:3][NH:4]1.O=[C:2]1C=CN=[N:1]1>>NCSC1=[N:4][CH:3]1[C:2](=O)/C=C\N=[NH:1]
broken N1-C2, N4-H5; formed N1-H5, C2-C3
barrier 7 ± 1 kcal/mol; energy change -49 ± 1 kcal/mol

* * *

C#C/C(=[CH:1]\C)[N:2](S)[O:3][CH3:4]>>C#C/C([CH2:1]C)=[N:2]\S.[O:3]=[CH2:4]
broken N2-O3, C4-H5; formed C1-H5
barrier 25 ± 1 kcal/mol; energy change -29 ± 1 kcal/mol

C#C/C(=C\C)[N:1]([SH:2])[O:3]C>>C#C/C(=C\C)[N:1]=[S:2].C[OH:3]
broken N1-O3, S2-H4; formed O3-H4
barrier 36 ± 1 kcal/mol; energy change -9 ± 2 kcal/mol

* * *

CC(C)(CO)C/[C:1](C[SH:3])=[CH:2]/F>>CC(C)(CO)C[C:1]1([CH2:2]F)C[S:3]1
broken S3-H4; formed C1-S3, C2-H4
barrier 59 ± 1 kcal/mol; energy change -2 ± 1 kcal/mol

CC(C)(CO)C/[C:1](=C/F)[CH2:2][SH:3]>>CC(C)(CO)C/[CH:1]=C\F.[CH2:2]=[S:3]
broken C1-C2, S3-H4; formed C1-H4
barrier 60 ± 2 kcal/mol; energy change 28 ± 1 kcal/mol

CC(C)(C[OH:1])C/[C:2](CS)=[CH:3]/F>>CC1(C)C[O:1][C:2](CS)([CH2:3]F)C1
broken O1-H4; formed O1-C2, C3-H4
barrier 63 ± 1 kcal/mol; energy change -12 ± 1 kcal/mol

C[C:1](C)(C/C(=C/F)CS)[CH2:2][OH:3]>>C[CH:1](C)C/C(=C/F)CS.[CH2:2]=[O:3]
broken C1-C2, O3-H4; formed C1-H4
barrier 94 ± 1 kcal/mol; energy change 20 ± 1 kcal/mol

* * *

C1=[CH:1]CNC2[N:2]1[CH2:3]2>>C1=[N:2][C@H]2NC[C@@H:1]1[CH2:3]2
broken N2-C3; formed C1-C3
barrier 36 ± 2 kcal/mol; energy change -25 ± 1 kcal/mol

C1=[CH:1]C[NH:4][CH:3]2C[N:2]12>>C1=[N:2]C[CH:3]=[N:4]C[CH2:1]1
broken N2-C3, N4-H5; formed C1-H5
barrier 37 ± 1 kcal/mol; energy change -16 ± 1 kcal/mol

C1=C[CH2:4][NH:3][CH:2]2C[N:1]12>>C(/C=[N:1]/C[CH:2]=[NH:3])=[CH2:4]
broken N1-C2, N3-C4
barrier 37 ± 1 kcal/mol; energy change -9 ± 1 kcal/mol

C1=[CH:1]CN[CH:4]2[N:2]1[CH2:3]2>>C1=[N:2][CH:3]=[CH:4]NC[CH2:1]1
broken N2-C4, C3-H5; formed C1-H5
barrier 43 ± 1 kcal/mol; energy change -20 ± 1 kcal/mol